Loss of methanethiol, calculated (gas phase, no zero-point energy; products apart; closed-shell steps only; from a machine-learned potential, ±0.6 kcal/mol)

(reaction energy, barrier; kcal/mol)
- CS/C(C)=C(\C)C(C)PF → C=C=C(C)C(C)PF.CS: 34.4, 84.4
- C=C(Cl)C(=N)SC → C=C(Cl)C#N.CS: 15.7, 64.1
- CSC/C=C(/C)S → C=CC(C)=S.CS: 19.5, 29.8
- C/C=N\C(O)(F)SC → C/C=N\C(=O)F.CS: 0.9, 43.5
- CCO[C@@H](N)[C@](C)(N)SC → CCOC(N)C(C)=N.CS: 20.2, 51.4
- C/C=N\C(O)(F)SC → C=C/N=C(/O)F.CS: 13.8, 42.0